Ring closure (ring of 5), calculated barrier and reaction energy (electronic energies, gas phase; closed-shell steps only; ±2 kJ/mol)

(barrier, reaction energy; kJ/mol)
C=CC(=S)C(C)=O>>CC1=[O+]CC=C1[S-]  134  61
C=NOC(=C)SCCl>>ClC/[S+]=C1/CC[N-]O1  206  90
C=NNC(=C)CON>>NOC[C-]1CCN=[NH+]1  149  16
[N-]=[N+]=N/C([O-])=C/C[SiH3]>>[O-]C1=NN=NC1C[SiH3]  103  -95